[R]c1ccc[nH]1 with formic acid (addition): calculated barriers against R (gas phase, electronic energies; relative to separate molecules; lowest routes found; machine-learned potential, ±0.7 kcal/mol)

R = mercapto: O=CO.Sc1ccc[nH]1 → OC(O)C1C=CN=C1S

| R | barrier (kcal/mol) | reaction energy (kcal/mol) |
|---|---|---|
| dimethylamino | 38.2 | 3.9 |
| fluoro | 41.4 | 8.0 |
| 4-pyridyl | 42.5 | 14.1 |
| hydroxymethyl | 43.4 | 13.1 |
| mercapto | 43.9 | 12.9 |
| aminomethyl | 46.8 | 11.7 |
| propargyl | 50.8 | 12.5 |
| dihydroxyboryl | 53.8 | 17.6 |